Loss of propene, calculated (electronic energies, gas phase; products apart; closed-shell steps only; ±0.6 kcal/mol)

(barrier, reaction energy; kcal/mol)
C=C(CC(C)C)N(C)O → C=C(C)N(C)O.C=CC: 61.1, 24.4
C=CCC(O)(O)CSC → C=CC.CSCC(=O)O: 44.4, 2.5
CC(C)N(C)/C(O)=N/C(=S)S → C=CC.CN/C(O)=N/C(=S)S: 79.8, 21.4
C=C(CCC)/N=C/C → C=C=NCC.C=CC: 64.5, 36.0
CCCOC(C)(F)CF → C=CC.CC(O)(F)CF: 68.8, 13.4
CCC#CC(C)(C)C(C)C → C=CC.CCC=C=C(C)C: 62.7, 24.6